Lowest calculated barriers found (gas phase, no zero-point energy; relative to the pair in contact; products in contact; closed-shell steps only; machine-learned potential, ±3 kJ/mol)

product, reaction energy, barrier (kJ/mol)

Start: C=[N+]([O-])[O-].CC1C=CCC1
CC(C)/C=C\CC=[N+]([O-])[O-]	-15	279
C=CC=C(C)C.C=[N+]([O-])[O-]	+44	301
C1=CCC[CH-]1.CC[N+](=O)[O-]	+123	345  (substitution at carbon)